Computed reactions and their energies (gas phase, electronic energies; products apart; closed-shell steps only)

Reactant: C=C=C(N)N(C)CC
Product: C=C[C-](N)[N+](=C)CC
Reaction energy: 7 ± 1 kcal/mol

Reactant: C=C=C(N)N(C)CC
Product: C=CC(=N)N(C)CC
Reaction energy: -23 ± 1 kcal/mol

Reactant: C=C=C(N)N(C)CC
Product: C=C(C)/C(N)=N/CC
Reaction energy: -34 ± 1 kcal/mol

---

Reactant: C=C1N[C@@]1(Cl)[Si@@](C)(O)Cl
Product: C=C1N=C1[Si](C)(O)Cl.Cl
Reaction energy: 21 ± 1 kcal/mol

Reactant: C=C1N[C@@]1(Cl)[Si@@](C)(O)Cl
Product: C=C=N[C@H](Cl)[Si@@](C)(O)Cl
Reaction energy: -13 ± 1 kcal/mol

---

Reactant: C=C(C)C(C)([SiH3])S
Product: CC(C)=C(C)S[SiH3]
Reaction energy: -19 ± 1 kcal/mol

Reactant: C=C(C)C(C)([SiH3])S
Product: CC1(C)SC1(C)[SiH3]
Reaction energy: -7 ± 1 kcal/mol

Reactant: C=C(C)C(C)([SiH3])S
Product: CC1(C)[SiH2]C1(C)S
Reaction energy: 10 ± 1 kcal/mol

Reactant: C=C(C)C(C)([SiH3])S
Product: C=C(C)C(C)[SiH2]S
Reaction energy: -28 ± 1 kcal/mol

Reactant: C=C(C)C(C)([SiH3])S
Product: C=C(C)C(=C)[SiH3].S
Reaction energy: 19 ± 1 kcal/mol

Reactant: C=C(C)C(C)([SiH3])S
Product: C=C(C)C(C)=S.[SiH4]
Reaction energy: 20 ± 1 kcal/mol

---

Reactant: CCCC=C=N[SiH](CF)ON
Product: CCCC=C=N[Si](N)(O)CF
Reaction energy: -76 ± 1 kcal/mol

Reactant: CCCC=C=N[SiH](CF)ON
Product: CCCC=C=N[SiH](N)OCF
Reaction energy: -66 ± 1 kcal/mol

Reactant: CCCC=C=N[SiH](CF)ON
Product: C[C@@H]1C[C@H]1/C=N/[Si@@H](CF)ON
Reaction energy: 3 ± 1 kcal/mol

Reactant: CCCC=C=N[SiH](CF)ON
Product: CC/C=C/C#N.NO[SiH2]CF
Reaction energy: 23 ± 1 kcal/mol

---

Reactant: BC1=C2[C@@H](C)[C@H]2OC1
Product: [BH2-]=C1C[O+]=C/C1=C/C
Reaction energy: -23 ± 2 kcal/mol

Reactant: BC1=C2[C@@H](C)[C@H]2OC1
Product: BC(=C)[C@@H]1C(=O)[C@@H]1C
Reaction energy: -24 ± 1 kcal/mol

---

Reactant: C=CC=C=C1CC1
Product: C1=CC(=C2CC2)C1
Reaction energy: 0 ± 1 kcal/mol

Reactant: C=CC=C=C1CC1
Product: C1#CCCCC=C1
Reaction energy: -11 ± 1 kcal/mol

Reactant: C=CC=C=C1CC1
Product: C=C=CC#CCC
Reaction energy: -4 ± 1 kcal/mol

Reactant: C=CC=C=C1CC1
Product: C#C.C#CC1CC1
Reaction energy: 34 ± 1 kcal/mol

Reactant: C=CC=C=C1CC1
Product: C=CC#C/C=C\C
Reaction energy: -20 ± 1 kcal/mol

---

Reactant: CCC1(F)COCO1
Product: C/C=C1/COCO1.F
Reaction energy: 21 ± 1 kcal/mol

Reactant: CCC1(F)COCO1
Product: CC[C@@H]1OCO[C@@H]1F
Reaction energy: 2 ± 1 kcal/mol

Reactant: CCC1(F)COCO1
Product: CCC(C)(F)OC=O
Reaction energy: -15 ± 1 kcal/mol

Reactant: CCC1(F)COCO1
Product: CC/C(F)=C/OCO
Reaction energy: 19 ± 1 kcal/mol

Reactant: CCC1(F)COCO1
Product: CCC(F)(C=O)OC
Reaction energy: 9 ± 1 kcal/mol

Reactant: CCC1(F)COCO1
Product: CCC(F)COC=O
Reaction energy: -7 ± 1 kcal/mol

---

Reactant: O=C1NC(O)S1
Product: N=CO.O=C=S
Reaction energy: -5 ± 1 kcal/mol

Reactant: O=C1NC(O)S1
Product: N=C=O.OC=S
Reaction energy: 9 ± 1 kcal/mol

Reactant: O=C1NC(O)S1
Product: NC(=O)SC=O
Reaction energy: -8 ± 1 kcal/mol

Reactant: O=C1NC(O)S1
Product: O=CNC(=O)S
Reaction energy: -7 ± 1 kcal/mol